Computed reactions and their energies (electronic energies, gas phase; products apart; ±0.7 kcal/mol)

product, reaction energy (kcal/mol)

Start: CN1CC[C@@H]2CC[C@]2(N)O1
CN(O)CCC1CCC1=N	+14
C[N+]1([O-])CCC2CCC21N	+12  ([1,2] shift of a group)
C=NCC[C@@H]1CC[C@]1(N)O	-23
C[NH+]1C[CH-]C2CCC2(N)O1	+70  (hydrogen shift)
CN1CCC2CC=C2O1.N	+31  (loss of ammonia)
CN1CCCCCC(=N)O1	-10
CCC1CCN(C)OC1=N	-10


Start: C=COC(=C=C=NO)CO
O=CC/C(C#CCO)=N/O	-27  ([3,3] sigmatropic shift)
C=COC(=C=C=[NH+][O-])CO	+19  ([1,2] hydrogen shift)
CC=O.OC=C=C=C=NO	+17  (loss of acetaldehyde)
C=COC(=C=CN=O)CO	+5  ([1,3] hydrogen shift)
C=COC1=C/C(=N/O)OC1	-44